Calculated reactions, lowest barriers found (electronic energies, gas phase; closed-shell steps only; from a machine-learned potential, ±0.03 eV)

**CSC(C)([O-])C(N)=O**
→ [CH2-]C(O)(SC)C(N)=O: ΔE 1.83 eV, Ea = 2.27 eV

* * *

**CN(C)[C@@H]1CCC[C@H]1C=[N+]=[N-]**
→ CN(C)[C@@H]1CC[C@@H]2NN=C[C@H]21: ΔE -0.14 eV, Ea = 2.77 eV